Isomers by computed energy, kcal/mol (electronic energies, gas phase; best shapes found; machine-learned potential, ±0.6 kcal/mol)

| isomer | energy |
|---|---|
| C/C(N)=N/C=C(/Cl)Br | 0.0 |
| C/C(N)=N\C=C(/Cl)Br | 0.4 |
| CC(=N)C(Cl)(Br)C=N | 7.4 |
| [C-]#[N+][C@@](C)(N)[C@H](Cl)Br | 12.1 |
| C[C@@]1(N)N=C[C@@]1(Cl)Br | 13.9 |